Calculated start, saddle point and product (gas phase, no zero-point energy; from a machine-learned potential, ±0.6 kcal/mol)

O=C1N=C(Br)[C@@H]2C[C@H]12 → BrC1=CCC2OC2=N1 ([1,5] shift of a group)

Start (Å)
O 0.21 -2.45 1.14
C 0.03 -1.31 0.81
N -0.96 -0.45 1.42
C -0.75 0.72 0.96
Br -1.75 2.20 1.50
C 0.27 0.87 -0.11
C -0.09 0.05 -1.32
C 0.78 -0.54 -0.24
H 0.87 1.75 -0.20
H 0.40 0.30 -2.25
H -1.11 -0.30 -1.41
H 1.81 -0.79 -0.45

Saddle point (Å), 53.0 kcal/mol above the start
O 0.16 -2.38 0.74
C -0.07 -1.15 0.92
N -1.00 -0.39 1.41
C -0.78 0.87 0.86
Br -1.31 2.33 1.91
C -0.22 1.08 -0.37
C 0.14 -0.14 -1.22
C 0.86 -0.79 -0.11
H 0.02 2.07 -0.71
H 0.75 0.10 -2.08
H -0.75 -0.70 -1.52
H 1.93 -0.86 0.00

Product (Å), 47.9 kcal/mol from the start
O 0.15 -2.28 0.49
C -0.04 -1.07 0.99
N -0.94 -0.34 1.50
C -0.77 0.93 0.89
Br -1.35 2.40 1.91
C -0.32 1.08 -0.37
C 0.19 -0.14 -1.15
C 0.87 -0.99 -0.09
H -0.26 2.06 -0.82
H 0.88 0.16 -1.93
H -0.63 -0.69 -1.61
H 1.94 -1.08 0.02

Changing bonds at start, saddle and product (Å; atoms numbered as listed): C6–C8 1.50, 2.18, 2.40; O1–C8 2.42, 1.94, 1.59


CC1(C)CC[C@H](F)[C@H](SCl)N1 → CC1(C)CC[C@H](F)S[C@H](Cl)N1

Start (Å)
C -1.87 -0.05 -0.12
C -0.49 0.34 -0.66
C -0.68 1.18 -1.91
C 0.33 -0.91 -1.00
C 0.84 -1.61 0.26
C 1.69 -0.64 1.05
F 2.15 -1.26 2.21
C 0.92 0.63 1.42
S -0.14 0.19 2.87
Cl -1.21 1.90 2.99
N 0.21 1.19 0.31
H -1.80 -0.67 0.77
H -2.43 -0.60 -0.88
H -2.43 0.85 0.14
H 0.28 1.48 -2.33
H -1.26 2.07 -1.69
H -1.22 0.61 -2.67
H 1.18 -0.62 -1.62
H -0.28 -1.60 -1.59
H 0.02 -1.96 0.88
H 1.45 -2.48 -0.00
H 2.57 -0.35 0.47
H 1.61 1.38 1.78
H 0.73 1.93 -0.13

Saddle point (Å), 46.7 kcal/mol above the start
C -1.83 0.16 -0.08
C -0.46 0.38 -0.70
C -0.63 1.07 -2.05
C 0.33 -0.93 -0.91
C 0.74 -1.70 0.35
C 1.60 -0.91 1.31
F 2.08 -1.75 2.29
C 0.77 1.14 1.36
S 0.11 0.15 2.56
Cl -1.47 1.58 3.38
N 0.38 1.29 0.10
H -1.79 -0.42 0.83
H -2.46 -0.36 -0.81
H -2.29 1.12 0.15
H 0.34 1.28 -2.51
H -1.17 2.01 -1.93
H -1.19 0.43 -2.73
H 1.23 -0.68 -1.49
H -0.27 -1.59 -1.54
H -0.13 -2.08 0.87
H 1.33 -2.56 0.03
H 2.45 -0.41 0.85
H 1.54 1.85 1.66
H 0.93 1.94 -0.44

Product (Å), 1.4 kcal/mol from the start
C -1.79 0.11 0.01
C -0.42 0.38 -0.62
C -0.62 1.09 -1.95
C 0.34 -0.93 -0.90
C 0.69 -1.82 0.28
C 1.53 -1.14 1.34
F 2.10 -2.12 2.14
C 0.47 1.41 1.56
S 0.55 -0.13 2.50
Cl -0.99 2.31 2.32
N 0.46 1.27 0.17
H -1.71 -0.35 0.99
H -2.34 -0.55 -0.65
H -2.34 1.04 0.12
H 0.33 1.32 -2.42
H -1.18 2.02 -1.81
H -1.20 0.46 -2.63
H 1.26 -0.66 -1.42
H -0.26 -1.52 -1.60
H -0.21 -2.22 0.75
H 1.27 -2.67 -0.09
H 2.33 -0.54 0.91
H 1.28 2.07 1.84
H 0.60 2.16 -0.27

Bond lengths, start to saddle to product (Å; atoms in order): C6–C8 1.53, 2.21, 2.77; S9–Cl10 2.02, 2.28, 2.89; C6–S9 2.71, 2.21, 1.82; C8–Cl10 2.94, 3.05, 1.88


COC1(N[SiH3])CCNO1 → CO[SiH3].N=C1CCNO1

Start (Å)
C 2.14 0.10 0.29
O 1.04 -0.74 0.03
C -0.21 -0.12 -0.04
N -1.10 -1.22 -0.19
Si -0.71 -2.80 0.41
C -0.36 0.95 -1.14
C -0.29 2.25 -0.37
N -0.88 1.92 0.93
O -0.41 0.60 1.20
H 2.99 -0.56 0.42
H 2.34 0.77 -0.55
H 1.99 0.68 1.20
H -2.07 -0.96 -0.25
H -0.23 -2.82 1.80
H 0.28 -3.48 -0.44
H -1.99 -3.53 0.33
H -1.33 0.83 -1.61
H 0.41 0.82 -1.89
H -0.85 3.07 -0.82
H 0.73 2.58 -0.20
H -1.89 1.82 0.80

Saddle point (Å), 26.1 kcal/mol above the start
C 1.99 -0.32 0.43
O 0.64 -0.66 0.63
C -0.97 0.08 0.19
N -1.52 -1.14 0.22
Si -0.06 -2.33 0.15
C -0.61 0.83 -1.07
C -0.15 2.14 -0.47
N -0.99 2.32 0.72
O -1.31 0.96 1.14
H 2.60 -1.19 0.64
H 2.17 -0.02 -0.61
H 2.27 0.49 1.10
H -2.13 -1.27 1.02
H 1.13 -2.91 0.85
H 0.25 -2.36 -1.29
H -0.99 -3.47 0.43
H -1.53 0.95 -1.64
H 0.11 0.29 -1.67
H -0.28 3.00 -1.13
H 0.89 2.09 -0.16
H -1.90 2.66 0.41

Product (Å), -2.3 kcal/mol from the start
C 2.41 -0.43 0.29
O 1.17 -0.99 0.66
C -1.76 0.24 0.09
N -2.20 -0.94 0.12
Si 0.74 -2.49 0.14
C -0.94 0.88 -0.99
C -0.35 2.06 -0.25
N -1.37 2.42 0.74
O -1.95 1.15 1.11
H 3.23 -1.13 0.44
H 2.41 -0.12 -0.76
H 2.58 0.45 0.90
H -2.72 -1.11 0.97
H 1.94 -3.36 0.19
H 0.26 -2.46 -1.25
H -0.29 -3.01 1.05
H -1.61 1.20 -1.80
H -0.22 0.17 -1.39
H -0.14 2.93 -0.87
H 0.55 1.77 0.29
H -2.14 2.88 0.25

Changing bonds at start, saddle and product (Å; atoms numbered as listed): O2–C3 1.40, 1.83, 3.23; N4–Si5 1.73, 1.88, 3.32; O2–Si5 2.72, 1.87, 1.64